Easiest reactions found, calculated (gas phase, no zero-point energy; reactants and products apart; closed-shell steps only)

C#CCCC(=S)OCO

| product | reaction energy (kcal/mol) | barrier (kcal/mol) |
|---|---|---|
| C=C=CSC(=C)OCO | 16.4 ± 0.6 | 38.7 ± 0.6 |
| C#CCCC(O)=S.C=O | 13.4 ± 0.6 | 52.5 ± 0.6 |
| OCOC1CC=C=CS1 | 17.3 ± 0.6 | 67.9 ± 0.6 |
| OCOC12CCC1=CS2 | 23.3 ± 0.6 | 75.0 ± 0.7 |

C#N.CC(C)CO

| product | reaction energy (kcal/mol) | barrier (kcal/mol) |
|---|---|---|
| CC(C)COC=N | -14.4 ± 0.5 | 52.6 ± 0.5 |
| CC(C)CC#N.O | -20.2 ± 0.5 | 72.7 ± 0.5 |
| CC(C)C/N=C\O | -15.2 ± 0.5 | 76.2 ± 0.5 |
| CC(C)(C=N)CO | -13.4 ± 0.5 | 90.9 ± 0.6 |
| CC(CO)CC=N | -7.5 ± 0.5 | 95.6 ± 0.5 |

CC(C)(C)COC(=S)CC(N)=O

| product | reaction energy (kcal/mol) | barrier (kcal/mol) |
|---|---|---|
| CC(C)(C)COC(=S)CC(=N)O | 11.2 ± 0.8 | 46.8 ± 0.8 |
| CC(C)(C)COC(=S)/C=C(\[NH3+])[O-] | 21.5 ± 0.8 | 71.5 ± 0.8 |
| CC(C)(C)C=O.NC(=O)CC=S | 22.9 ± 0.8 | 73.9 ± 0.8 |
| CC(C)(C)CO.NC(=O)C=C=S | 32.6 ± 0.8 | 74.4 ± 0.8 |
| CC(=S)OCC(C)(C)C.N=C=O | 15.1 ± 0.8 | 81.5 ± 0.8 |
| CC(C)(C)COC1=CC(N)OS1 | 42.1 ± 0.8 | 102.7 ± 2.2 |
| C=O.CC(C)(C)C(=S)CC(N)=O | 26.0 ± 0.8 | 108.4 ± 0.9 |

O.OCC(F)(F)F

| product | reaction energy (kcal/mol) | barrier (kcal/mol) |
|---|---|---|
| F.OCC(O)(F)F | -2.3 ± 0.5 | 71.9 ± 0.5 |

Br.NC(=O)CO

| product | reaction energy (kcal/mol) | barrier (kcal/mol) |
|---|---|---|
| NC(O)(Br)CO | 3.4 ± 0.5 | 11.4 ± 0.4 |
| NC(=O)CBr.O | -6.4 ± 0.5 | 48.2 ± 0.4 |

COCO

| product | reaction energy (kcal/mol) | barrier (kcal/mol) |
|---|---|---|
| C=O.CO | 17.9 ± 0.2 | 48.2 ± 0.2 |
| C=O.C=O.[H][H] | 47.1 ± 0.2 | 75.2 ± 0.2 |
| COC=O.[H][H] | 9.6 ± 0.2 | 82.9 ± 0.2 |
| C=[O+][CH2-].O | 67.7 ± 0.2 | 83.0 ± 0.2 |
| C.O=CO | -16.3 ± 0.2 | 87.8 ± 2.0 |

C=C1CCC1=N.CCCN=C=S

| product | reaction energy (kcal/mol) | barrier (kcal/mol) |
|---|---|---|
| CC/C=N\C(=S)C1(C)CCC1=N | -13.8 ± 0.8 | 36.6 ± 0.9 |
| CC/C=N\C(=S)CC1CCC1=N | -10.8 ± 0.8 | 38.0 ± 0.8 |
| CCCN1CC2=C(CC2)NC1=S | -26.2 ± 0.8 | 41.9 ± 0.8 |
| CCC/N=C1\CC2=C(CC2)NS1 | -1.4 ± 0.9 | 44.2 ± 0.8 |

CC(=S)OCOc1ccccc1

| product | reaction energy (kcal/mol) | barrier (kcal/mol) |
|---|---|---|
| CC=S.O=COc1ccccc1 | 9.4 ± 0.8 | 70.5 ± 0.8 |
| CC(=S)OCC1C=CC=CC1=O | 11.9 ± 0.8 | 77.1 ± 0.8 |
| CC(=S)OC=O.c1ccccc1 | 6.1 ± 0.8 | 99.8 ± 0.8 |

OCOC(F)(F)F.P

| product | reaction energy (kcal/mol) | barrier (kcal/mol) |
|---|---|---|
| FC(F)(F)OCOP.[H][H] | 9.7 ± 0.6 | 71.8 ± 0.6 |

N#CCCC(=S)OCF

| product | reaction energy (kcal/mol) | barrier (kcal/mol) |
|---|---|---|
| N#CCCC(=O)SCF | -7.8 ± 0.6 | 52.5 ± 0.6 |
| C=C=NSC(=C)OCF | 53.7 ± 0.6 | 61.5 ± 0.6 |
| N#CCCC=S.O=CF | 10.9 ± 0.6 | 72.5 ± 0.6 |
| N#CCC[C]S.O=CF | 56.8 ± 0.6 | 77.7 ± 0.6 |
| F.N#CC1COC(=S)C1 | 0.2 ± 0.6 | 82.1 ± 0.6 |
| C#N.C=CC(=S)OCF | 29.1 ± 0.6 | 87.7 ± 2.1 |
| N=C=CCC(=S)OCF | 27.4 ± 0.6 | 92.7 ± 0.6 |

C=CCC1C[OH+]1

| product | reaction energy (kcal/mol) | barrier (kcal/mol) |
|---|---|---|
| [CH2+][C@H]1C[C@@H]1CO | -3.5 ± 0.2 | 16.4 ± 0.2 |
| [CH2+]/C=C\CCO | -4.6 ± 0.2 | 19.1 ± 0.3 |
| C1CC2C[O+]2C1 | -15.8 ± 0.2 | 32.4 ± 0.2 |

C/N=C\C#CSC

| product | reaction energy (kcal/mol) | barrier (kcal/mol) |
|---|---|---|
| C=NC=C=CSC | 1.4 ± 0.5 | 43.3 ± 0.5 |